Computed activation energies (electronic energies, gas phase; relative to separate molecules; closed-shell steps only)

reaction, barrier (kcal/mol)
COC(F)(SC)C(=O)CS>>CO[C@@](F)(SC)[C@]1(O)CS1  42 ± 1
COC(F)(SC)C(=O)CS>>CO[C@@](F)(SC)[C@@]1(O)CS1  44 ± 1
COC(F)(SC)C(=O)CS>>CF.CSC(=O)C(=O)CS  74 ± 1
COC(F)(SC)C(=O)CS>>COC(F)(SC)/C(O)=C/S  74 ± 1
COC(F)(SC)C(=O)CS>>C=S.COC(F)(C=O)SC  115 ± 1
C[C@@H]1C[C@H]1C(=N)P(C)C=O>>C=C(C)/C=C(\N)P(C)C=O  69 ± 1
CS/C(N)=C\O.SCCCBr>>CS[C@@H](N)[C@@H](O)SCCCBr  42 ± 1
CO[C@@]12C[C@@](S)(CC(=O)O1)N2>>COC1(N)CC(=S)CC(=O)O1  53 ± 1
CO[C@@]12C[C@@](S)(CC(=O)O1)N2>>C=C(OC)OC(=O)CC(=N)S  55 ± 1
CO[C@@]12C[C@@](S)(CC(=O)O1)N2>>COC1(C)NC(=S)CC(=O)O1  67 ± 1
CO[C@@]12C[C@@](S)(CC(=O)O1)N2>>CO[C@@]12[CH-][C@@](S)(CC(=O)O1)[NH2+]2  78 ± 1
C[C@@H]1C[C@@]1(Br)[C@@H](C)Cl>>C=C([C@@H](C)Cl)[C@@H](C)Br  48 ± 1
C[C@@H]1C[C@@]1(Br)[C@@H](C)Cl>>C/C=C(\CBr)C(C)Cl  52 ± 2
C[C@@H]1C[C@@]1(Br)[C@@H](C)Cl>>CC(C)=C(Br)C(C)Cl  66 ± 1
C[C@@H]1C[C@@]1(Br)[C@@H](C)Cl>>C=C(C)[C@@H](Br)[C@@H](C)Cl  68 ± 1
C[C@@H]1C[C@@]1(Br)[C@@H](C)Cl>>Br.C[C@@H]1C=C1[C@@H](C)Cl  71 ± 1
C[C@@H]1C[C@@]1(Br)[C@@H](C)Cl>>C[C@@H](Cl)[C@H]1C[C@@]1(C)Br  89 ± 1
FCCBr>>Br.C=CF  66 ± 1
FCCBr>>C=CBr.F  67 ± 1
FCCBr>>CC(F)Br  76 ± 1
FCCBr>>C=C.FBr  92 ± 2
FCCBr>>F/C=C\Br.[H][H]  110 ± 1
CCCBr>>Br.C=CC  58 ± 1
CCCBr>>CC(C)Br  68 ± 1
CCCBr>>Br.C1CC1  73 ± 1
CCCBr>>C=C.CBr  94 ± 2
CCCBr>>C/C=C\Br.[H][H]  114 ± 1
BrCc1cccs1>>C=C1C=CC(Br)S1  54 ± 2
BrCc1cccs1>>Br/C=C1\C=CCS1  94 ± 1
BrCc1cccs1>>S/C=C\C=C=CBr  97 ± 1
BrCc1cccs1>>Br/C=C1/C=CCS1  97 ± 1